Computed activation energies (gas phase, electronic energies; relative to separate molecules; closed-shell steps only)

{"reactant": "CC(=O)[S+]1CC1F", "reactions_kcal_mol": [{"product": "C=CF.CC1=[S+]O1", "barrier": 61.1, "error": 0.5}]}


{"reactant": "O=C1CN(O)PCS1", "reactions_kcal_mol": [{"product": "O=C1CN=[PH](O)CS1", "barrier": 45.7, "error": 2.1, "type": "[1,2] shift of a group"}, {"product": "O=C1CN(PO)CS1", "barrier": 50.0, "error": 2.1}, {"product": "O.O=C1CN=PCS1", "barrier": 50.0, "error": 0.6, "type": "loss of water"}, {"product": "C=NPCSC(=O)O", "barrier": 56.9, "error": 0.6}, {"product": "O=C=CN(O)PCS", "barrier": 67.8, "error": 0.6}, {"product": "O=C1SCPN1CO", "barrier": 76.6, "error": 2.1}]}


{"reactant": "CCC(O)(CC=N)N=O", "reactions_kcal_mol": [{"product": "C=CNO/N=C(\\O)CC", "barrier": 41.5, "error": 0.6, "type": "[3,3] sigmatropic shift"}, {"product": "CCC(=O)CC=N.N=O", "barrier": 42.6, "error": 0.6}, {"product": "CCC(O)(/C=C/[NH-])[NH+]=O", "barrier": 47.1, "error": 0.6, "type": "[1,3] hydrogen shift"}, {"product": "C=C.N=CC/C(O)=N\\O", "barrier": 49.4, "error": 0.6, "type": "loss of ethylene"}, {"product": "C[C@H]1N2O[C@H](N)C[C@]12O", "barrier": 54.4, "error": 0.7}, {"product": "C/C=C(/O)N=O.C=CN", "barrier": 61.3, "error": 0.6}]}


{"reactant": "C=C[C@H]1COC(=O)[C@H]1CC", "reactions_kcal_mol": [{"product": "C/C=C\\COC(=O)/C=C/C", "barrier": 56.9, "error": 0.4}, {"product": "C/C=C/COC(=O)/C=C/C", "barrier": 57.1, "error": 0.4}, {"product": "C=CC(CO)C(=C=O)CC", "barrier": 78.5, "error": 0.4}, {"product": "C=CC1COC(O)=C1CC", "barrier": 82.9, "error": 0.4, "type": "[1,3] hydrogen shift"}, {"product": "O=C1OC[C@@H]2CCCC[C@H]12", "barrier": 102.6, "error": 0.5}]}


{"reactant": "C=Cc1cn[nH]n1.[C-]1=CCP=[NH+]1", "reactions_kcal_mol": [{"product": "C1=NN[N-]/C1=C/CC1C[P+]2=C1N2", "barrier": 39.7, "error": 2.2}, {"product": "[C-]1=CCP=[N+]1CCc1cn[nH]n1", "barrier": 63.0, "error": 0.9, "type": "addition"}]}


{"reactant": "CC1=C(C)P(C)S1", "reactions_kcal_mol": [{"product": "CC#CC.CP=S", "barrier": 53.0, "error": 0.5, "type": "retro-[2+2] cycloaddition"}, {"product": "C=P/C(C)=C(/C)S", "barrier": 60.0, "error": 0.5}, {"product": "C=C(PC)C(C)=S", "barrier": 74.3, "error": 0.6}, {"product": "C=C(S)/C(C)=P/C", "barrier": 75.2, "error": 0.5}, {"product": "C=C(S)/C(C)=P\\C", "barrier": 82.6, "error": 0.7}]}


{"reactant": "C#CN(N)CF.OC1C/C1=N\\Br", "reactions_kcal_mol": [{"product": "NN(/C=C/N(Br)C1=C(O)C1)CF", "barrier": 50.9, "error": 0.8, "type": "addition"}]}


{"reactant": "[BH3-][O+](C)COCCC#N", "reactions_kcal_mol": [{"product": "BOC.COCCC#N", "barrier": 49.7, "error": 0.6}, {"product": "BOCOCCC#N.C", "barrier": 64.7, "error": 0.7, "type": "loss of methane"}, {"product": "C=O.[BH3-][O+](C)CCC#N", "barrier": 80.5, "error": 0.6, "type": "loss of formaldehyde"}, {"product": "[BH3-][O+](C)COCC=C=N", "barrier": 95.6, "error": 0.6}, {"product": "[BH3-][O+](C)C1OCCC1=N", "barrier": 99.1, "error": 0.6}]}


{"reactant": "C=C/C(N)=C(N)\\C(=C/C)OC", "reactions_kcal_mol": [{"product": "COC1=C(N)C(N)=CCC1C", "barrier": 33.9, "error": 0.8, "type": "ring closure (ring of 6)"}, {"product": "C/C=C(/OC)C1(N)CC=C1N", "barrier": 46.7, "error": 0.8, "type": "ring closure (ring of 4)"}]}


{"reactant": "O=C1OC[C@H]([SiH3])[C@H]1Oc1ccccc1", "reactions_kcal_mol": [{"product": "O=C1C=C([SiH3])CO1.O=C1C=CC=CC1", "barrier": 50.5, "error": 1.0}, {"product": "O=C[C@H]([SiH3])[C@H](C=O)Oc1ccccc1", "barrier": 83.7, "error": 1.0}]}


{"reactant": "C=C=C(O)N/C(C)=C/N", "reactions_kcal_mol": [{"product": "C=CC(=O)N/C(C)=C/N", "barrier": 29.8, "error": 0.6, "type": "[1,3] hydrogen shift"}, {"product": "C/C(N)=C\\N.C=C=C=O", "barrier": 38.6, "error": 0.6}, {"product": "C=C=C=N/C(C)=C/N.O", "barrier": 61.3, "error": 0.6, "type": "loss of water"}]}


{"reactant": "C#COC(=O)CCC=C", "reactions_kcal_mol": [{"product": "C=CCCC(=O)C=C=O", "barrier": 43.4, "error": 0.4, "type": "[1,3] shift of a group"}, {"product": "C=C=O.C=CCC=C=O", "barrier": 43.4, "error": 0.4, "type": "loss of ketene"}, {"product": "C#COC1(O)CC=CC1", "barrier": 74.5, "error": 0.4}, {"product": "C#COC1=CCC(C)O1", "barrier": 74.9, "error": 0.4}]}